Isomers by computed energy, kcal/mol (gas phase, electronic energies; best shapes found; ±0.6 kcal/mol)

isomer,energy
CN(C)C(=O)CCl,0
C/N=C(\O)C(C)Cl,5
CN(C)/C(Cl)=C\O,23
CN(C)/C(O)=C\Cl,26
C[NH+](C)/C([O-])=C\Cl,34

---

isomer,energy
CC1=CC(C)(Cl)CCC1,0
C=C1CCCC(C)(Cl)C1,2
C=C1C[C@@H](C)[C@@](C)(Cl)C1,6
C=C(C)CC/C=C(\C)Cl,25
C=CC(C)(Cl)CC(=C)C,26
C=CC(C)(Cl)CC1CC1,34